Calculated reaction path (gas phase, no zero-point energy; from a machine-learned potential, ±2 kJ/mol)

CC1=COC(C)(Cl)C1 → Cc1coc(C)c1.Cl (loss of hydrogen chloride)

Reactant (Å):
C -0.3 2.5 -0.2
C -0.2 1.1 0.2
C -0.3 0.6 1.4
O -0.1 -0.8 1.4
C -0.1 -1.2 0.1
C 0.8 -2.4 -0.0
Cl -1.8 -1.8 -0.2
C 0.2 -0.0 -0.8
H 0.6 2.9 -0.7
H -1.1 2.7 -1.0
H -0.6 3.2 0.6
H -0.5 1.1 2.3
H 1.9 -2.1 0.2
H 0.8 -2.8 -1.1
H 0.6 -3.2 0.7
H -0.5 -0.0 -1.7
H 1.2 0.0 -1.1

Transition state (Å), 134 kJ/mol above it:
C -0.3 2.6 -0.2
C -0.1 1.2 0.2
C -0.3 0.6 1.4
O 0.0 -0.7 1.4
C 0.4 -1.1 0.3
C 0.9 -2.5 0.0
Cl -2.1 -1.6 -0.9
C 0.4 0.0 -0.6
H 0.6 3.0 -0.6
H -1.1 2.6 -1.0
H -0.6 3.2 0.6
H -0.7 1.0 2.4
H 2.0 -2.5 0.0
H 0.5 -2.8 -1.0
H 0.5 -3.1 0.8
H -0.6 -0.3 -1.2
H 1.2 0.2 -1.4

Product (Å), at -6 kJ/mol:
C -0.3 2.5 -0.3
C 0.0 1.1 0.2
C -0.2 0.6 1.4
O 0.2 -0.7 1.5
C 0.7 -1.0 0.2
C 1.1 -2.4 0.0
Cl -2.8 -1.2 -0.8
C 0.6 0.1 -0.6
H 0.6 3.0 -0.6
H -1.0 2.5 -1.1
H -0.8 3.1 0.5
H -0.5 1.0 2.3
H 2.0 -2.6 0.7
H 1.5 -2.5 -1.0
H 0.3 -3.1 0.2
H -1.6 -0.7 -0.7
H 0.8 0.1 -1.7

Bond lengths, start to saddle to product (Å; atoms in order): C5–Cl7 1.83, 2.84, 3.62; C8–H16 1.09, 1.15, 2.30; Cl7–H16 2.68, 2.02, 1.29


ClC1C=COCN1 → C1=COCN=C1.Cl (loss of hydrogen chloride)

Reactant (Å):
Cl 1.6 0.9 -2.1
C 0.8 0.7 -0.5
C 1.1 -0.7 0.0
C 0.1 -1.4 0.5
O -1.2 -1.0 0.7
C -1.3 0.4 0.5
N -0.6 0.9 -0.6
H 1.3 1.5 0.1
H 2.1 -1.1 -0.0
H 0.3 -2.5 0.8
H -2.3 0.6 0.4
H -0.9 0.9 1.4
H -0.9 0.5 -1.5

Transition state (Å), 77 kJ/mol above it:
Cl 0.4 0.3 -3.0
C 0.8 0.7 -0.3
C 1.2 -0.5 0.4
C 0.3 -1.4 0.6
O -1.0 -1.1 0.5
C -1.3 0.3 0.6
N -0.4 1.0 -0.3
H 1.5 1.2 -1.0
H 2.3 -0.7 0.5
H 0.5 -2.4 0.8
H -2.3 0.4 0.3
H -1.1 0.6 1.6
H -0.8 1.4 -1.2

Product (Å), at 7 kJ/mol:
Cl -1.0 2.4 -3.0
C 1.0 0.3 -0.3
C 1.4 -0.6 0.7
C 0.4 -1.5 1.0
O -0.9 -1.4 0.7
C -1.2 0.0 0.4
N -0.3 0.6 -0.6
H 1.7 0.8 -1.0
H 2.4 -0.8 0.9
H 0.6 -2.4 1.6
H -2.2 -0.0 -0.1
H -1.2 0.6 1.3
H -0.7 1.6 -1.9

Changing bonds at start, saddle and product (Å; atoms numbered as listed): Cl1–C2 1.79, 2.69, 3.88; N7–H13 1.01, 1.02, 1.75; Cl1–H13 2.60, 2.39, 1.32